Loss of methanethiol: 7 computed examples (electronic energies, gas phase; products apart; closed-shell steps only; ±2 kJ/mol)

reaction energy in kJ/mol
CS/C(O)=C(/C)N → CC(N)=C=O.CS: 110
C=C/C(CO)=C(/C)SC → C=C=C(C=C)CO.CS: 148
CN[C@@H](C)[C@H](N)SC → CNC(C)C=N.CS: 82
CSCC1=C(O)NO1 → C=C1ONC1=O.CS: -10
CS/C(O)=C(\C)F → CC(F)=C=O.CS: 123
CCC(F)(CN)SC → C/C=C(/F)CN.CS: 103
CCC(C#N)(NS)SC → CC/C(C#N)=N/S.CS: 60